Easiest computed reactions found for CC(C)CBr, by partner (gas phase, no zero-point energy; relative to the pair in contact; products in contact; machine-learned potential, ±0.02 eV)

| partner | products | barrier (eV) | reaction energy (eV) |
|---|---|---|---|
| methoxide | C=C(C)C.CO.[Br-] | 0.06 | -1.81 |
| fluoride | C=C(C)C.F.[Br-] | 0.24 | -1.11 |
| cyanomethanide | CC(C)CCC#N.[Br-] | 0.29 | -2.58 |
| acetaldehyde enolate | C=COCC(C)C.[Br-] | 0.41 | -1.27 |
| chloride | CC(C)CCl.[Br-] | 0.62 | -0.26 |
| bromide | Br.C=C(C)C.[Br-] | 1.08 | 0.64 |